Lowest calculated barriers found (gas phase, no zero-point energy; products apart; closed-shell steps only; machine-learned potential, ±2 kJ/mol)

CCC(CC)OCCl

| product | barrier (kJ/mol) | reaction energy (kJ/mol) |
|---|---|---|
| C=O.CCC(Cl)CC | 270 | 50 |
| C/C=C\CC.OCCl | 288 | 77 |
| CCC(CCCl)OC | 307 | 14 |
| CCC(=O)CC.CCl | 366 | 5 |